Computed activation energies (gas phase, no zero-point energy; relative to separate molecules)

**C1=NSNC1.C=C1NCPS1**

| product | barrier (kcal/mol) | kind |
|---|---|---|
| C1N=C(CC2CNSN2)SP1 | 15.2 ± 0.8 | addition |
| C1=NSNC1.CC1=NCPS1 | 27.9 ± 0.8 |  |
| C1CN[S+]=N1.C=C1NC[P-]S1 | 27.9 ± 2.1 | hydrogen transfer between molecules |
| C=C1NCP(C2CNSN2)S1 | 43.1 ± 2.1 | addition |
| C=C1NCP(CN=S)S1.C=N | 65.6 ± 2.1 |  |

**CC#CNO.COCONN**

| product | barrier (kcal/mol) | kind |
|---|---|---|
| COCONNC(C)=C=N.O | 30.1 ± 0.8 |  |

**FCOC1=N[C@@H]2N[C@H]12**

| product | barrier (kcal/mol) | kind |
|---|---|---|
| FCOc1c[nH]cn1 | 32.1 ± 0.6 | ring opening |
| N=CC1N=C1OCF | 43.8 ± 2.1 |  |
| FCOC1=NC=NC1 | 57.1 ± 0.6 |  |
| N=C(OCF)C1C=N1 | 58.3 ± 0.6 |  |
| N=C1C=C(OCF)N1 | 62.7 ± 2.1 |  |
| FCOC1=NCN[C]1 | 62.8 ± 0.6 |  |